Isomers by computed energy, kcal/mol (gas phase, no zero-point energy; best shapes found; ±0.6 kcal/mol)

CSC1OPC(=O)C1=O  0.0
CSC(=O)C(=O)C(O)=P  0.4
CSC(=O)C(=O)C(=O)P  3.7
CSC(=O)C(=O)C1OP1  4.0
COC(=S)C(=O)C(=O)P  15.7